Addition, calculated (electronic energies, gas phase; relative to separate molecules; closed-shell steps only)

barrier, reaction energy in kJ/mol
N#CCC1=CC(=O)C=CC1=O.[N-]=[N+]=N → N#CC[C@H]1C(=O)C=CC(=O)[C@@H]1N=[N+]=[N-]: 141 ± 4, -48 ± 4
C=CC(=C)OC.O=C1C=CC(=O)C(CCl)=C1 → C=C(OC)[C@H](C)[C@H]1C(=O)C=CC(=O)/C1=C/Cl: 143 ± 5, -83 ± 5
O=C1C=CC(=O)C(C(F)F)=C1.S → O=C1C=CC(O)(S)C=C1C(F)F: 146 ± 9, -24 ± 4
Br.C#CC1=CC(=O)C=CC1=O → C#CC1=CC(=O)CC(Br)C1=O: 175 ± 3, -58 ± 3
C=CO.CC(=O)C1=CC(=O)C=CC1=O → CC(=O)C1=CC(=O)C=C=C1OC(C)O: 268 ± 2, 123 ± 3
CC(=O)O.NC1=CC(=O)C=CC1=O → C[C@H](O)O[C@@H]1C(=N)C(=O)C=CC1=O: 294 ± 4, 110 ± 4